Isomers, calculated energies in kcal/mol (electronic energies, gas phase; best shapes found; from a machine-learned potential)

isomer,energy
C/C(F)=N/CCF,0.0
FC/C=N/CCF,14.3 ± 0.5
FCCN1CC1F,28.2 ± 0.5

---

isomer,energy
COC1=CCCC(=O)C1,0.0
COC1=CCC=C(O)C1,8.0 ± 0.4
COC1=CCCC(O)=C1,8.3 ± 0.4
CO[C@@H]1[C@H]2CCC(=O)[C@H]21,14.5 ± 0.4
C=C/C=C(\CC=O)OC,23.7 ± 0.4
CO/C(C)=C/CC=C=O,25.6 ± 0.4

---

isomer,energy
O=C1CC2=C(N[SiH2]1)[SiH2]2,0.0
O=C1C=C2[SiH2]C2N[SiH2]1,12.1 ± 0.6
O=C=CC1=C(N[SiH3])[SiH2]1,17.9 ± 0.6
N=C1[SiH2]/C1=C/C(=O)[SiH3],52.3 ± 0.6

---

isomer,energy
C=C/C=C/OP1=NC=[BH-][NH+]=1,0.0
C=C[C@@H](C=O)[C@H]1BNP=N1,7.3 ± 0.7
[BH-]1=CN=P(OC2C=CC2)=[NH+]1,11.0 ± 0.7

---

isomer,energy
C=C1CNC(=S)CO1,0.0
CC1=NC(=S)COC1,5.6 ± 0.6
C=C1CN=C(S)CO1,9.8 ± 0.6
CC12CN1C(=S)CO2,20.9 ± 0.6
CC12CN1C(S)=CO2,27.2 ± 0.6
[CH2-][N+]1=C(C)OCC1=S,42.6 ± 2.1
CC1(OCC=S)C=N1,49.8 ± 0.6
CC12[CH-][NH+]1C(=S)CO2,67.3 ± 0.6

---

isomer,energy
C#CC(=S)/C=C1\[C@@H](O)[Si@H]1C,0.0
C#C/C(=C/C1=C[SiH]1C)SO,1.2 ± 0.7
C#CC(=S)C[C@@]12O[C@@H]1[Si@H]2C,17.7 ± 0.7

---

isomer,energy
C=CCC1(Cl)CCC(=S)C1,0.0
ClC12C=C(CC1)SCCC2,8.9 ± 0.7
Cl[C@@]12CCCS[C@H]3[C@@H](C1)[C@H]32,17.5 ± 0.7

---

isomer,energy
C[C@@H]1C[C@H](O)N(C)C1,0.0
C=CCC(O)N(C)C,20.1 ± 0.6
C[C@@H]1C[C@@H](N(C)C)O1,23.6 ± 0.6

---

isomer,energy
COCCC(C)(F)Cl,0.0
COCC(C)(Cl)CF,3.5 ± 0.6
COCCC(F)CCl,5.0 ± 0.6

---

isomer,energy
C=C(F)[C@@]1([C@H](O)Cl)CCC1=O,0.0
C/C(F)=C(\CC=C=O)C(O)Cl,0.8 ± 0.8
C=C(F)[C@@]1([C@H](O)Cl)C[C@@H]1C=O,8.3 ± 0.8
C=C(F)[C@@]1([C@H](O)Cl)CC=C1O,10.7 ± 0.8